Lowest calculated barriers found (gas phase, no zero-point energy; machine-learned potential, ±3 kJ/mol)

Reactant: C=NC1=CC(=C=O)C1C
Product: C=N/C(C=C=C=O)=C\C
Reaction energy: 10 kJ/mol
Barrier: 158 kJ/mol

Reactant: C=NC1=CC(=C=O)C1C
Product: C=CC(=C=O)C=C=NC
Reaction energy: -6 kJ/mol
Barrier: 226 kJ/mol

Reactant: C=NC1=CC(=C=O)C1C
Product: C=NC1=CC(C(C)=O)=C1
Reaction energy: 93 kJ/mol
Barrier: 358 kJ/mol